Isomers, calculated energies in kJ/mol (gas phase, no zero-point energy; best shapes found; from a machine-learned potential, ±2 kJ/mol)

CC(O)(O)C(=O)Cl < CC(=O)C(O)(O)Cl < C=C(O)C(O)(O)Cl
0, 6, 66